Computed reactions and their energies (gas phase, electronic energies; products apart; machine-learned potential, ±0.03 eV)

**C=C(F)C1CCOCO1**
* C/C(F)=C\CCOC=O, reaction energy -0.69 eV
* C=C(F)CCCOC=O, reaction energy -0.66 eV
* [CH]OC(CCO)C(=C)F, reaction energy +2.65 eV
* C=C.C=C(F)C=O.C=O, reaction energy +1.97 eV
* C=CC(OCO)C(=C)F, reaction energy +0.57 eV
* C#CC1CCOCO1.F, reaction energy +1.25 eV  (loss of hydrogen fluoride)
* C=C=C1CCOCO1.F, reaction energy +1.21 eV  (loss of hydrogen fluoride)

* * *

**C/C=C(C)\N=C(\N)C#CO**
* CC1=NC(N)=C=C(O)C1C, reaction energy -0.68 eV  (ring closure (ring of 6))

* * *

**C[C@@]1(CN)N[C@@H]1Br**
* Br.CC1(CN)C=N1, reaction energy +1.22 eV  (loss of hydrogen bromide)
* CC(CN)/N=C/Br, reaction energy -0.45 eV
* C/C(CN)=N\CBr, reaction energy -0.48 eV